Computed reactions and their energies (gas phase, no zero-point energy; relative to separate molecules; machine-learned potential)

CNOC=C=O.N=N/C(Br)=C/O

| product | reaction energy (kJ/mol) | kind |
|---|---|---|
| CNO\C=C([O-])/[NH+]=N\C(Br)=C\O | -26 ± 9 | addition |
| CNO[C@@H]1C(=O)[C@@](Br)(N=N)[C@@H]1O | -108 ± 4 | [2+2] cycloaddition |
| CNO[C@@H]1NN=C(Br)[C@H](O)C1=O | -232 ± 4 | [4+2] cycloaddition |